Isomers, calculated energies in kcal/mol (gas phase, no zero-point energy; best shapes found; from a machine-learned potential, ±1 kcal/mol)

C=CC([O-])(C#CC)C=C  0
C=CC(O)(C#C[CH2-])C=C  4
[CH-]=CC(O)(C#CC)C=C  19
C=[C-]C(O)(C#CC)C=C  22
C=CC1(C#CC)[CH-]CO1  43

---

O=C1CC(=O)N(OC(F)(F)F)C(=O)N1  0
O=c1cc(O)[nH]c(=O)n1OC(F)(F)F  9
O=C1CC(O)=NC(=O)N1OC(F)(F)F  13
O=C=NC(=O)C/C(O)=N/OC(F)(F)F  17
O=C1CC(=O)N(OC(F)(F)F)C(O)=N1  19
NC(=O)N(OC(F)(F)F)C(=O)C=C=O  25
O=C=CC(=O)NC(=O)NOC(F)(F)F  32